Calculated start, saddle point and product (electronic energies, gas phase; from a machine-learned potential, ±3 kJ/mol)

C#CCCOCS(C)(=O)=O → C#CCCOC=S(C)(=O)O ([1,3] hydrogen shift)

Reactant (Å):
C 0.398 1.414 -1.151
O 1.106 0.946 -0.059
C 0.733 -0.349 0.381
S -1.338 1.842 -0.833
C -2.266 0.391 -1.237
O -1.669 2.840 -1.810
O -1.496 2.095 0.568
C 1.784 -0.797 1.380
C 1.480 -2.129 1.893
C 1.194 -3.230 2.292
H 0.831 2.364 -1.458
H 0.400 0.717 -1.997
H 0.695 -1.038 -0.469
H -0.246 -0.317 0.862
H -2.136 0.166 -2.292
H -3.303 0.646 -1.032
H -1.952 -0.437 -0.609
H 2.761 -0.793 0.899
H 1.819 -0.078 2.199
H 0.955 -4.197 2.655

Transition state (Å), 259 kJ/mol above it:
C 0.319 1.268 -1.075
O 1.109 0.859 -0.031
C 0.970 -0.513 0.309
S -1.345 1.695 -0.688
C -2.706 0.652 -1.141
O -1.353 2.724 -1.822
O -1.546 2.159 0.650
C 1.988 -0.819 1.392
C 1.864 -2.198 1.854
C 1.727 -3.339 2.216
H -0.196 2.589 -1.791
H 0.283 0.561 -1.916
H 1.138 -1.137 -0.573
H -0.043 -0.701 0.680
H -2.542 0.286 -2.151
H -3.613 1.248 -1.086
H -2.744 -0.164 -0.425
H 2.990 -0.642 1.002
H 1.834 -0.131 2.223
H 1.620 -4.342 2.549

Product (Å), at 215 kJ/mol:
C 0.434 1.285 -0.985
O 1.147 0.791 0.087
C 0.938 -0.591 0.330
S -1.115 1.770 -0.720
C -2.567 0.762 -0.999
O -1.374 2.661 -2.010
O -1.329 2.399 0.547
C 1.883 -1.007 1.444
C 1.690 -2.408 1.803
C 1.504 -3.566 2.082
H -0.545 3.147 -2.149
H 0.599 0.843 -1.964
H 1.132 -1.170 -0.577
H -0.100 -0.763 0.633
H -2.471 0.263 -1.959
H -3.450 1.394 -0.971
H -2.589 0.041 -0.187
H 2.910 -0.842 1.122
H 1.706 -0.371 2.312
H 1.351 -4.584 2.341

Changing bonds at start, saddle and product (Å; atoms numbered as listed): C1-H11 1.09, 1.59, 2.40; O6-H11 2.57, 1.17, 0.97